Easiest reactions found, calculated (electronic energies, gas phase; reactants and products apart; closed-shell steps only; machine-learned potential)

Reactions of CN.O=C(O)C/C=C\O

| product | barrier (kcal/mol) | reaction energy (kcal/mol) | kind |
|---|---|---|---|
| CNC(O)(O)C/C=C\O | 27.1 ± 0.6 | -1.8 ± 0.6 | addition |
| CNC(CO)CC(=O)O | 61.2 ± 0.6 | -14.2 ± 0.6 | addition |

Reactions of F/C=C1/NCS1.S=C1SC1Cl

| product | barrier (kcal/mol) | reaction energy (kcal/mol) | kind |
|---|---|---|---|
| F[C@@H](S[C@@H]1S[C@@H]1Cl)C1=NCS1 | 13.4 ± 0.8 | -33.1 ± 0.8 | addition |

Reactions of CO.O/C=C\O

| product | barrier (kcal/mol) | reaction energy (kcal/mol) | kind |
|---|---|---|---|
| COC(O)CO | 48.8 ± 0.3 | -23.1 ± 0.2 | addition |

Reactions of C#N.O/C=C\c1cccs1

| product | barrier (kcal/mol) | reaction energy (kcal/mol) | kind |
|---|---|---|---|
| N=CC(C=O)c1cccs1 | 26.2 ± 0.7 | -11.0 ± 0.7 | addition |
| O[C@@H]1C=C2SC=C[C@H]2C=N1 | 35.9 ± 0.7 | -1.6 ± 0.7 | [4+2] cycloaddition |
| O[C@@H]1C=N[C@H]2C=CSC2=C1 | 38.6 ± 0.7 | 1.4 ± 0.7 | [4+2] cycloaddition |
| O/C=C\[C@@]12C=C[C@@H](C=N1)S2 | 42.5 ± 0.7 | 22.9 ± 0.7 | [4+2] cycloaddition |
| N#CC(O)/C=C1\CC=CS1 | 45.7 ± 0.7 | -0.1 ± 0.7 | addition |
| N#CC1(/C=C\O)C=CCS1 | 52.6 ± 0.7 | -1.0 ± 0.7 | addition |

Reactions of O/C=C/B(O)O.c1cc[nH]c1

| product | barrier (kcal/mol) | reaction energy (kcal/mol) | kind |
|---|---|---|---|
| OB(O)[C@@H]1[C@@H](O)[C@H]2C=C[C@@H]1N2 | 32.1 ± 0.8 | 0.2 ± 0.8 | [4+2] cycloaddition |
| OB(O)/C=C/OC1CC=CN1 | 41.9 ± 0.8 | 3.9 ± 0.8 | addition |
| OB(O)C[C@@H](O)[C@@H]1C=CN=C1 | 49.9 ± 0.8 | -2.9 ± 0.8 | addition |
| OB(O)/C=C/OC1C=CNC1 | 50.3 ± 0.8 | 8.9 ± 0.8 | addition |

Reactions of C/C=C/NBO.Cc1ccc(F)o1

| product | barrier (kcal/mol) | reaction energy (kcal/mol) | kind |
|---|---|---|---|
| C[C@@H]1[C@@H](NBO)[C@@]2(F)C=C[C@]1(C)O2 | 26.5 ± 0.9 | -17.8 ± 0.9 | [4+2] cycloaddition |
| C[C@@H](/C=N/BO)[C@@]1(C)CC=C(F)O1 | 42.7 ± 0.9 | -0.7 ± 0.9 | addition |

Reactions of CC1COC(N)=C1S

| product | barrier (kcal/mol) | reaction energy (kcal/mol) | kind |
|---|---|---|---|
| C[C@@H]1COC(=[NH2+])[C@H]1[S-] | 36.1 ± 0.6 | 8.9 ± 0.6 | [1,2] hydrogen shift |
| C[C@@H]1COC(=[NH2+])[C@@H]1[S-] | 36.2 ± 0.6 | 9.7 ± 0.6 | [1,2] hydrogen shift |
| CC(C)=C(S)C(N)=O | 58.3 ± 0.6 | -13.1 ± 0.6 |  |
| CC/C=C(/S)C(N)=O | 65.2 ± 0.6 | -10.3 ± 0.6 |  |
| CC(CO)C(S)=C=N | 68.3 ± 0.6 | 25.9 ± 0.6 |  |

Reactions of C/C=C/N(C)COC

| product | barrier (kcal/mol) | reaction energy (kcal/mol) | kind |
|---|---|---|---|
| C/C=C/N(C)C.C=O | 68.1 ± 0.6 | 13.5 ± 0.6 | loss of formaldehyde |

Reactions of C=C(CCl)C(O)CC

| product | barrier (kcal/mol) | reaction energy (kcal/mol) | kind |
|---|---|---|---|
| C/C(=C/O)CCl.C=C | 57.8 ± 0.6 | 23.9 ± 0.6 | loss of ethylene |
| C=C(/C=C/C)CCl.O | 69.0 ± 0.6 | 9.1 ± 0.6 | loss of water |
| C=C(C=O)CCl.CC | 89.3 ± 0.6 | 11.2 ± 0.6 | loss of ethane |
| C=CCCl.CCC=O | 92.2 ± 0.6 | 15.5 ± 0.6 |  |

Reactions of Br.O/C=C/c1ccc(F)cc1

| product | barrier (kcal/mol) | reaction energy (kcal/mol) | kind |
|---|---|---|---|
| OC(Br)Cc1ccc(F)cc1 | 21.8 ± 0.8 | -19.9 ± 0.8 | addition |
| OCC(Br)c1ccc(F)cc1 | 32.3 ± 0.8 | -16.7 ± 0.8 | addition |
| O/C=C/C1=CC=C(F)CC1Br | 38.5 ± 0.8 | 8.7 ± 0.8 | addition |
| O/C=C/C1=CC=C(F)C(Br)C1 | 39.8 ± 0.9 | 9.4 ± 0.8 | addition |
| O/C=C/[C@@H]1C=CC(F)=C[C@H]1Br | 43.3 ± 0.8 | 16.1 ± 0.8 | addition |

Reactions of O=C(O)C/C=C/O.P

| product | barrier (kcal/mol) | reaction energy (kcal/mol) | kind |
|---|---|---|---|
| O=C(O)CCC(O)P | 45.9 ± 0.6 | -21.0 ± 0.6 | addition |
| O=C(O)CC(P)CO | 53.4 ± 0.6 | -20.5 ± 0.6 | addition |
| O/C=C/CC(O)(O)P | 54.7 ± 0.6 | 5.5 ± 0.6 | addition |
| O/C=C/CC(O)OP | 66.0 ± 0.6 | -0.1 ± 0.6 | addition |

Reactions of C=C/C=C/OC.O/C=C/Cl

| product | barrier (kcal/mol) | reaction energy (kcal/mol) | kind |
|---|---|---|---|
| CO[C@@H]1C=CC[C@@H](O)[C@@H]1Cl | 24.4 ± 0.7 | -42.4 ± 0.7 | [4+2] cycloaddition |
| CO/C=C/[C@@H](C)[C@@H](Cl)C=O | 24.6 ± 0.7 | -30.0 ± 0.7 | addition |